Lowest calculated barriers found (electronic energies, gas phase; reactants and products apart; closed-shell steps only; from a machine-learned potential)

Reactions of O=C1CC2=C(Cl)C(O2)SC1=O

| product | barrier (kcal/mol) | reaction energy (kcal/mol) |
|---|---|---|
| O=C1CC(=O)C(Cl)=CSC1=O | 22.1 ± 0.8 | -43.9 ± 0.8 |
| O=C1C=C=C(Cl)C(O)SC1=O | 65.7 ± 0.8 | -7.3 ± 0.8 |
| O=C1SC2OC(=C2Cl)C=C1O | 69.1 ± 0.8 | 2.9 ± 0.8 |


Reactions of CC#CCN(C#[O+])[BH-](C)C

| product | barrier (kcal/mol) | reaction energy (kcal/mol) |
|---|---|---|
| CC#CCN(C=O)B(C)C | 8.2 ± 0.7 | -41.5 ± 0.7 |
| C[BH-](C)[N+]1=CC=C(C)C1=O | 78.8 ± 0.7 | -30.0 ± 0.7 |


Reactions of C/C(O)=C(/N)Br.OC1C=CC1

| product | barrier (kcal/mol) | reaction energy (kcal/mol) |
|---|---|---|
| CC(=O)[C@](N)(Br)[C@@H]1C[C@H](O)C1 | 25.4 ± 0.8 | -43.5 ± 0.8 |
| CC(=O)[C@](N)(Br)[C@@H]1C[C@@H](O)C1 | 27.5 ± 0.8 | -42.8 ± 0.8 |
| CC(=O)[C@](N)(Br)[C@H]1CC[C@@H]1O | 29.5 ± 0.8 | -44.8 ± 0.8 |
| C[C@](O)(C(=N)Br)[C@@H]1CC[C@H]1O | 33.7 ± 0.8 | -35.7 ± 0.8 |


Reactions of COC(=C=CCF)C=S

| product | barrier (kcal/mol) | reaction energy (kcal/mol) |
|---|---|---|
| COC1=CS/C1=C/CF | 24.6 ± 0.7 | -10.9 ± 0.6 |
| COC1=C(/C=C\F)C1S | 47.1 ± 0.9 | 15.9 ± 0.7 |
| C=O.FCCC#CC=S | 53.1 ± 0.6 | 12.0 ± 0.6 |
| C/C(=C/CF)C(=O)C=S | 71.0 ± 0.7 | -29.7 ± 0.6 |
| C=C=C=C(C=S)OC.F | 71.7 ± 0.7 | 14.4 ± 0.7 |


Reactions of C=C1C(C)=CCC(C)(F)N1O

| product | barrier (kcal/mol) | reaction energy (kcal/mol) |
|---|---|---|
| CC1=CCC(C)(F)[N+]([O-])=C1C | 30.4 ± 0.8 | -1.7 ± 0.8 |
| C=C(F)C/C=C(C)\C(C)=N\O | 59.8 ± 0.8 | 16.2 ± 0.8 |
| C=C1[C-](C)C=CC(C)(F)[NH+]1O | 67.7 ± 0.8 | 46.8 ± 0.8 |


Reactions of CCC1=NCCC1C

| product | barrier (kcal/mol) | reaction energy (kcal/mol) |
|---|---|---|
| C/C=C1/NCCC1C | 72.8 ± 0.6 | 8.5 ± 0.6 |
| CCC1=[NH+][CH-]CC1C | 77.5 ± 0.6 | 40.5 ± 0.6 |
| C.CCC1=CCC=N1 | 81.4 ± 0.6 | 18.5 ± 0.6 |
| CC[C@H]1N2CC[C@]12C | 82.1 ± 2.1 | 39.3 ± 0.6 |
| C=NC(CC)=C(C)C | 97.5 ± 0.7 | 23.3 ± 0.6 |
| CC=C=NCCCC | 105.6 ± 0.6 | 30.0 ± 0.6 |


Reactions of CN[C@](C)(N)[C@H](C)N

| product | barrier (kcal/mol) | reaction energy (kcal/mol) |
|---|---|---|
| CC(=N)C(C)N.CN | 48.6 ± 0.6 | 15.1 ± 0.6 |
| C/N=C(\C)C(C)N.N | 60.8 ± 0.6 | 10.2 ± 0.6 |
| C.CNC(C)(N)C=N | 86.8 ± 2.1 | 16.1 ± 0.6 |


Reactions of C/N=C1\N=C(C)CN1C

| product | barrier (kcal/mol) | reaction energy (kcal/mol) |
|---|---|---|
| C/N=C1\[N-]C(C)C=[N+]1C | 46.1 ± 0.6 | 29.4 ± 0.6 |
| C=C1CN(C)/C(=N/C)N1 | 74.8 ± 0.6 | 4.7 ± 0.6 |
| C=[N+]1CC(C)[N-]/C1=N\C | 76.2 ± 0.6 | 37.2 ± 0.6 |
| CNc1nc(C)cn1C | 81.8 ± 0.6 | -10.6 ± 0.6 |
| C=NC1=NC(C)CN1C | 99.1 ± 0.6 | 8.7 ± 0.6 |